Computed reactions, easiest found (gas phase, no zero-point energy; products apart; ±2 kJ/mol)

product, barrier, reaction energy (kJ/mol)

From NNBC(=C=O)NO
N=C1[BH-](O)N[NH2+]C1=O	144	-146
N=C(BO)C(=O)NN	152	-259
O=C1NNBC1NO	188	-81
N=O.NNBC#CO	242	+223
NNB/C(C=O)=N\O	246	-43  ([1,3] hydrogen shift)
N=O.NNBC=C=O	267	+87
NNBC1NOC1=O	294	-46
NNBC1=C(O)ON1	316	+50

* * *

From C=NC(C=O)(CC)/C(Cl)=C/O
C#N.CCC(=C\O)/C(Cl)=C/O	203	+20  (loss of hydrogen cyanide)
C=C.C=N/C(C=O)=C(/Cl)CO	250	+120  (loss of ethylene)
CC[C@]1(C=O)N(C)[C@]1(Cl)C=O	288	+31
C=NC(=C\C)/C(Cl)=C/O.C=O	301	+100  (loss of formaldehyde)